Isomers by computed energy, kcal/mol (electronic energies, gas phase; best shapes found; machine-learned potential)

FC1=CCC12CO2  0.0
C=C/C(F)=C1\CO1  1.8 ± 0.5
OCC1=CC=C1F  24.8 ± 0.5
COC1=CC=C1F  34.1 ± 0.5

C=C(C=O)CC(C)O  0.0
C=CCC(C)(O)C=O  1.2 ± 0.3
CC(=C=O)CC(C)O  2.1 ± 0.3
C[C@@H]1C[C@](C)(C=O)O1  7.7 ± 0.3

C=C1CNC(=O)C1  0.0
C=C(C)CN=C=O  10.0 ± 0.5
C=C1CN=C(O)C1  11.0 ± 0.5
OC1=NC[C@@H]2C[C@H]12  17.5 ± 0.5
CC12CC(=O)N1C2  36.7 ± 0.5
C=C1[CH-][NH+]=C(O)C1  54.9 ± 0.5

CC[B-]1(C#N)C[NH2+]1  0.0
CC[B-]12NC1C2=[NH2+]  30.4 ± 0.5
CC[BH-]1[NH+]=CC1=N  40.6 ± 0.5
CC[B-]12[NH2+]C1C2=N  52.3 ± 0.5

NPOC1=CCCC=C1  0.0
C=C=C1CCCP(N)O1  9.3 ± 0.6
C=C=C(CC=C)OPN  35.1 ± 0.6
C=CC1C(C)=C1OPN  50.9 ± 0.6

CO[C@@H]1CC[C@H]2ON[C@H]2C1=O  0.0
C=C(OC)C(=O)[C@@H]1NO[C@@H]1C  14.9 ± 0.8
CO[C@@]1(C)C(=O)[C@H]2[C@@H](C)ON21  18.6 ± 0.8